Computed reactions, easiest found (gas phase, electronic energies; products apart; closed-shell steps only; from a machine-learned potential)

reaction, barrier, reaction energy (kcal/mol)
C=CO/C(=C\C)SS >> C=COC(CC)=S=S  31.1 ± 0.6  2.5 ± 0.6
C=CO/C(=C\C)SS >> C/C=C1\OC(C)SS1  34.9 ± 0.6  -18.9 ± 0.6
C=CO/C(=C\C)SS >> C#C.CCC(=O)SS  55.9 ± 0.6  13.7 ± 0.6
C=CO/C(=C\C)SS >> C=COC(=S)C=C.S  56.8 ± 0.6  11.4 ± 0.6
C=CO/C(=C\C)SS >> C=C.C=CC(=O)SS  68.2 ± 0.6  2.3 ± 0.6
C=NC1(C)CCC1=N >> CC1=NCC(=N)CC1  61.3 ± 2.1  -27.8 ± 0.6
C=NC1(C)CCC1=N >> C=NC(C)(C#N)CC  82.8 ± 0.6  -21.1 ± 0.6
CCCC(=O)C1(CC)CO1 >> CCCC(=O)C(C=O)CC  57.7 ± 2.0  -18.4 ± 0.4
CCCC(=O)C1(CC)CO1 >> CC/C=C(\O)C1(CC)CO1  74.3 ± 0.4  9.0 ± 0.4
C/C=C1\NCCC1OC >> C/C=C1/C=CCN1.CO  69.3 ± 0.6  13.5 ± 0.6
C/C=C1\NCCC1OC >> CO[C@H]1CCN2[C@@H]1[C@H]2C  75.5 ± 0.6  18.0 ± 0.6
C/C=C1\NCCC1OC >> C/C=C1\[NH2+]CC[C-]1OC  84.1 ± 0.6  65.7 ± 0.6
C/C=C1\NCCC1OC >> C=N/C(=C\C)C(C)OC  111.0 ± 0.7  15.5 ± 0.6
C#CC(=C=C=O)OC(N)=S >> C#CC(=O)C=C=O.N=C=S  18.4 ± 0.7  -13.0 ± 0.7
C#CC(=C=C=O)OC(N)=S >> C#CC(=C=C=O)OC(=N)S  42.6 ± 0.7  12.2 ± 0.7
C=C[C@](C)(F)[C@@H](N)C=O >> C/C(F)=C/CO/C=C\N  44.3 ± 0.6  15.8 ± 0.6
C=C[C@](C)(F)[C@@H](N)C=O >> C/C=C(/C)F.N=CC=O  47.9 ± 0.7  20.0 ± 0.6
C=C[C@](C)(F)[C@@H](N)C=O >> C=C/C(C)=C(/N)C=O.F  57.5 ± 0.6  3.0 ± 0.6
C=C[C@](C)(F)[C@@H](N)C=O >> C=CC(=C)C(N)C=O.F  59.4 ± 0.6  15.4 ± 0.6
C=C[C@](C)(F)[C@@H](N)C=O >> C[C@@H]1[C@](C)(F)[C@@]1(N)C=O  60.5 ± 0.7  4.8 ± 0.6
C=C[C@](C)(F)[C@@H](N)C=O >> C=C[C@@]1(C)N[C@H]1[C@@H](O)F  65.5 ± 0.6  13.8 ± 0.6
C=C[C@](C)(F)[C@@H](N)C=O >> C=C=C(C)F.N/C=C\O  71.1 ± 0.7  46.1 ± 0.6